Calculated reactions, lowest barriers found (electronic energies, gas phase; reactants and products apart; closed-shell steps only; machine-learned potential)

product, barrier, reaction energy (kcal/mol)

# NC/C=N/N1CCCC1Cl
ClC1CCCN1.N#CCN	64.8 ± 0.7	-12.3 ± 0.7

---

# C/N=C(\Cl)NN.C=C(O)C(F)F
CNC(Cl)(CC(O)=C(F)F)NN	49.3 ± 0.8	-3.3 ± 0.8

---

# C=C(C)O/C(OC)=C(/C)CC
C=C=C.CCC(C)C(=O)OC	51.0 ± 0.5	+4.3 ± 0.5
C=C(C)OC(=O)C(C)(C)CC	55.6 ± 2.0	-34.6 ± 0.5
C=C1CC(C)=C(OC)O1.CC	129.1 ± 0.5	+6.4 ± 0.5